Isomers, calculated energies in kJ/mol (gas phase, no zero-point energy; best shapes found; ±3 kJ/mol)

isomer,energy
CC/C=C1/C=C(CCC)C[SiH2]1,0
C=C(/C=C1\[SiH2]C1CC)CCC,177
CCCC1=C[C@]2(C1)[SiH2][C@@H]2CC,201

---

isomer,energy
CC1NOC(=C=C[SiH2]N)N1,0
C#C/C(=N\C(C)[SiH2]N)ON,34
C/C=N/C(=C=C[SiH2]N)ON,42

---

isomer,energy
O=C(F)N1CC=CC1,0
O=C=NC/C=C\CF,92
C=CC1CN=C(F)O1,109